[R]c1ccc(Cl)[nH]1 ([1,5] hydrogen shift): computed barriers for 7 substituents R (gas phase, electronic energies; lowest routes found; machine-learned potential, ±2 kJ/mol)

R = dimethylamino: CN(C)c1ccc(Cl)[nH]1 → CN(C)C1C=CC(Cl)=N1

| R | barrier relative to R = H (kJ/mol) | reaction energy (kJ/mol) |
|---|---|---|
| 4-pyridyl | 7 | 65 |
| aminomethyl | 14 | 48 |
| phenyl | 4 | 64 |
| H | 0 | 43 |
| chloromethyl | 9 | 45 |
| dimethylamino | 5 | 45 |
| hydroxymethyl | 7 | 42 |
(R = H: 200 kJ/mol)